Isomers, calculated energies in kJ/mol (gas phase, no zero-point energy; best shapes found)

isomer,energy
CO[C@]1(O)CO[C@H]2CCP21,0
COC1(O)COC2CP1C2,1 ± 3
COC1(CO)OC2CP1C2,3 ± 3
C=C/C=P/C(O)(CO)OC,34 ± 3
COC(O)(CO)P1C=CC1,43 ± 3

isomer,energy
C=C(OC(Cl)Br)C(Br)=C(C)C,0
C=C(C)/C(Br)=C(\C)OC(Cl)Br,7 ± 3
CC1(C)CC(OC(Cl)Br)=C1Br,18 ± 3
CC(C)=C(Br)[C-](C)/[O+]=C(\Cl)Br,189 ± 9

isomer,energy
CC(=S)C(=C=S)N=O,0
C=C(S)c1[c-][s+]on1,12 ± 2
O=NC1=C(S)CC1=S,24 ± 2
C=C(S)C(=C=S)N=O,35 ± 2

isomer,energy
C[C@]12CC[C@H](NC1)SC2,0
CCC1(C)CN=CSC1,27 ± 3
CC1(CS)CC=CNC1,39 ± 3
CC1(CS)CCC=NC1,42 ± 3
C=N[C@H]1CC[C@H](C)CS1,55 ± 3
[CH2-][NH+]1C2CCC1(C)CS2,270 ± 3
CC1(C=S)CC[CH-][NH2+]C1,311 ± 3

isomer,energy
CB1C[C@H](C)[C@@H](C)N1,0
CB(N)/C=C\C(C)C,50 ± 2
C=CC(C)CB(C)N,59 ± 2

isomer,energy
NOC1=NC(S)CNC1,0
CNC/C(=N\C=S)ON,64 ± 3
NOC1=[NH+]C([S-])CNC1,92 ± 3

isomer,energy
[SiH3]OC/C(Br)=C1/SC1Br,0
[SiH3]OCC(Br)=C=CSBr,32 ± 3
[SiH3]OCC#CC(Br)SBr,51 ± 3

isomer,energy
C=C(C=N)CCl,0
C=C1CNC1Cl,63 ± 2
ClCC1=CNC1,80 ± 2
ClCC1C=[NH+][CH-]1,217 ± 2

isomer,energy
CC/C(=N/C)OCS,0
CCC(C=N)OCS,21 ± 2
C/C=C(/CN)OCS,38 ± 2
CCC1(OCS)CN1,71 ± 2

isomer,energy
C[C@H]1O[C@@H](O)O[C@@]1(C)F,0
C[C@H]1O[C@@H](O)O[C@]1(C)F,6 ± 3
C=CC(C)(F)OC(O)O,69 ± 3